Calculated barriers (gas phase, no zero-point energy; closed-shell steps only; from a machine-learned potential, ±2 kJ/mol)

# CC1=NCC(C)(N)N1

| product | barrier (kJ/mol) |
|---|---|
| CC1=NC(C)=NC1.N | 197 |
| CC(=N)C/N=C(/C)N | 203 |
| C=NC(C)NC(C)=N | 370 |
| C.CC1=NCC(N)=N1 | 381 |

# C[C@@]1(F)OC[C@@H]1F

| product | barrier (kJ/mol) |
|---|---|
| C=C1OCC1F.F | 243 |
| C=CF.CC(=O)F | 265 |
| C=C(F)C(F)CO | 297 |
| CC(F)(F)C1CO1 | 314 |
| CC1(F)C=CO1.F | 326 |
| CC1(F)[OH+]C[C-]1F | 394 |

# CB1SCCC1=O

| product | barrier (kJ/mol) |
|---|---|
| C[BH-]1[S+]=CCC1=O | 253 |
| CBSCC=C=O | 272 |
| CB1SCC=C1O | 279 |
| C=CC(=O)B(C)S | 349 |